Computed reactions, easiest found (electronic energies, gas phase; products apart; closed-shell steps only; machine-learned potential)

# CCC1=C(C)N(Cl)C(N)C1
* CCC1=CC(N)N=C1C.Cl, energy change -16.3 ± 0.7 kcal/mol   barrier 19.9 ± 0.7 kcal/mol  (loss of hydrogen chloride)


# C/C=C(\CC(C)O)C(P)(P)S
* C=C(CC)C(P)(P)S.CC=O, energy change 14.8 ± 0.8 kcal/mol   barrier 44.3 ± 0.8 kcal/mol  (loss of acetaldehyde)
* C/C=C(\CC(C)O)C(=P)P.S, energy change 10.9 ± 0.8 kcal/mol   barrier 52.7 ± 0.8 kcal/mol  (loss of hydrogen sulfide)
* C[C@@H](O)C[C@@H]1[C@@H](C)P[C@@]1(P)S, energy change -11.7 ± 0.8 kcal/mol   barrier 60.2 ± 0.8 kcal/mol
* C=C(CC)C(P)(P)S.C=CO, energy change 24.1 ± 0.8 kcal/mol   barrier 61.0 ± 0.8 kcal/mol
* C[C@@H]1C[C@@H](C(P)(P)S)[C@@H](C)O1, energy change -10.4 ± 0.8 kcal/mol   barrier 72.3 ± 0.8 kcal/mol
* C=CC/C(=C\C)C(P)(P)S.O, energy change 14.1 ± 0.8 kcal/mol   barrier 74.9 ± 0.8 kcal/mol  (loss of water)
* C/C=C\CC(C)O.PC(P)=S, energy change 15.0 ± 0.8 kcal/mol   barrier 81.3 ± 0.8 kcal/mol


# O=P(O)(O)OCCC1CC1
* C=CC1CC1.O=P(O)(O)O, energy change 14.1 ± 0.7 kcal/mol   barrier 48.1 ± 0.7 kcal/mol
* C/C=C/CCOP(=O)(O)O, energy change -7.5 ± 0.7 kcal/mol   barrier 72.4 ± 2.1 kcal/mol
* C=C(C)CCOP(=O)(O)O, energy change -7.3 ± 0.7 kcal/mol   barrier 73.1 ± 2.1 kcal/mol
* CC/C=C/COP(=O)(O)O, energy change -6.0 ± 0.7 kcal/mol   barrier 82.1 ± 0.7 kcal/mol
* OP12(O)CCC(CCO1)O2, energy change 9.6 ± 0.7 kcal/mol   barrier 90.8 ± 0.8 kcal/mol
* O[PH]1(O)OCCC2(CC2)O1, energy change 41.9 ± 0.7 kcal/mol   barrier 115.1 ± 1.1 kcal/mol


# CCCO/C=N\C#N
* CCCN=C=NC=O, energy change -3.5 ± 0.6 kcal/mol   barrier 56.1 ± 0.6 kcal/mol  ([1,5] shift of a group)
* C=NC#N.CCC=O, energy change 20.2 ± 0.6 kcal/mol   barrier 78.5 ± 0.6 kcal/mol


# C/C(Cl)=C1/COC(C)(N)N1C
* CC(=N)N(C)/C(CO)=C(\C)Cl, energy change 8.1 ± 0.8 kcal/mol   barrier 62.1 ± 0.8 kcal/mol


# C=C(O)CC(=C)F
* C=C(C)F.C=C=O, energy change 14.3 ± 0.5 kcal/mol   barrier 42.7 ± 0.5 kcal/mol  (loss of ketene)
* OC1C=C(F)CC1, energy change -11.6 ± 0.5 kcal/mol   barrier 73.9 ± 0.5 kcal/mol
* C=C=CC(=C)O.F, energy change 22.8 ± 0.5 kcal/mol   barrier 75.0 ± 0.5 kcal/mol  (loss of hydrogen fluoride)
* C#CCC(=C)O.F, energy change 26.9 ± 0.5 kcal/mol   barrier 75.4 ± 0.5 kcal/mol  (loss of hydrogen fluoride)


# CC#C/C(CC)=C(\N)OC
* CC=C=C(CC)C(=N)OC, energy change -8.4 ± 0.7 kcal/mol   barrier 42.1 ± 0.7 kcal/mol  ([1,5] hydrogen shift)


# CC(C)[C@@](C)(N)C[C@H](C)N
* CC(C)=C(C)N.CC(C)N, energy change 17.8 ± 0.7 kcal/mol   barrier 101.5 ± 2.1 kcal/mol
* C=CN.CC(C)C(C)(C)N, energy change 20.8 ± 0.7 kcal/mol   barrier 112.3 ± 0.7 kcal/mol